Calculated reaction path (electronic energies, gas phase; machine-learned potential, ±0.7 kcal/mol)

C=CC(SC)S/C=C\C(F)(F)F → CS/C=C/CC(C=S)C(F)(F)F ([3,3] sigmatropic shift)

Start (Å)
C 2.108 0.814 1.776
C 1.000 1.144 1.113
C 0.896 1.097 -0.372
S -0.408 -0.049 -0.952
C 0.117 -1.510 -0.159
C -0.390 -2.743 -0.257
S 0.577 2.707 -1.136
C -0.932 3.218 -0.293
C -1.552 -3.161 -1.083
F -1.203 -4.101 -1.975
F -2.099 -2.152 -1.764
F -2.519 -3.700 -0.325
H 2.149 0.861 2.854
H 3.003 0.502 1.255
H 0.108 1.442 1.650
H 1.844 0.783 -0.810
H 0.966 -1.371 0.498
H 0.066 -3.547 0.304
H -1.732 2.499 -0.443
H -1.213 4.163 -0.750
H -0.759 3.381 0.767

Saddle point (Å), 24.9 kcal/mol above the start
C 0.988 -0.352 1.369
C 0.467 0.773 0.758
C 1.074 1.337 -0.375
S 0.464 -0.226 -1.965
C 0.956 -1.559 -1.080
C 0.351 -1.990 0.090
S 0.576 2.844 -1.112
C -1.188 2.846 -0.756
C -1.127 -2.006 0.352
F -1.699 -3.013 -0.325
F -1.790 -0.897 0.033
F -1.365 -2.242 1.656
H 0.525 -0.732 2.269
H 2.033 -0.593 1.237
H -0.532 1.089 1.021
H 2.132 1.166 -0.527
H 1.956 -1.944 -1.255
H 0.826 -2.808 0.621
H -1.624 1.896 -1.062
H -1.612 3.650 -1.352
H -1.385 3.040 0.295

Product (Å), -3.9 kcal/mol from the start
C 0.810 -0.727 0.944
C 0.400 0.647 0.506
C 1.282 1.540 0.044
S -0.242 -1.583 -2.683
C 0.663 -1.683 -1.354
C 0.239 -1.871 0.075
S 0.984 3.164 -0.502
C -0.792 3.296 -0.286
C -1.245 -2.087 0.296
F -1.688 -3.169 -0.346
F -2.001 -1.052 -0.073
F -1.483 -2.291 1.605
H 0.509 -0.909 1.977
H 1.898 -0.809 0.909
H -0.649 0.895 0.573
H 2.334 1.285 -0.022
H 1.746 -1.593 -1.442
H 0.702 -2.801 0.423
H -1.311 2.559 -0.895
H -1.067 4.294 -0.616
H -1.063 3.175 0.761

Changing bonds at start, saddle and product (Å; atoms numbered as listed): C3–S4 1.83, 2.31, 4.42; C1–C6 4.80, 2.17, 1.55


CC#CC(C)(C)[SiH2]CC → CC=C=C(C)C.CC=[SiH2]

Start (Å)
C 1.833 -0.062 -3.058
C 0.799 -0.181 -2.033
C -0.064 -0.282 -1.192
C -1.071 -0.418 -0.140
C -2.035 -1.567 -0.474
C -1.874 0.884 0.009
Si -0.147 -0.849 1.463
C 1.388 0.171 1.773
C 1.170 1.679 1.914
H 1.392 0.108 -4.037
H 2.431 -0.970 -3.109
H 2.501 0.770 -2.839
H -2.591 -1.336 -1.384
H -1.500 -2.502 -0.628
H -2.752 -1.709 0.337
H -1.233 1.736 0.227
H -2.603 0.787 0.814
H -2.412 1.094 -0.916
H -1.107 -0.671 2.581
H 0.230 -2.278 1.392
H 2.093 -0.032 0.964
H 1.845 -0.227 2.683
H 0.417 1.905 2.670
H 2.090 2.186 2.204
H 0.838 2.118 0.974

Saddle point (Å), 58.9 kcal/mol above the start
C 2.186 0.344 -2.207
C 1.128 0.053 -1.197
C -0.133 -0.197 -1.233
C -1.299 -0.443 -0.552
C -1.950 -1.809 -0.709
C -2.307 0.696 -0.480
Si -0.417 -0.582 1.572
C 1.215 0.030 1.771
C 1.568 1.465 2.084
H 1.760 0.517 -3.191
H 2.883 -0.492 -2.273
H 2.758 1.221 -1.911
H -2.550 -1.825 -1.620
H -1.206 -2.600 -0.767
H -2.614 -2.017 0.130
H -1.818 1.650 -0.295
H -3.030 0.516 0.315
H -2.854 0.763 -1.423
H -1.511 0.216 2.156
H -0.595 -2.035 1.740
H 1.412 0.028 -0.066
H 2.026 -0.689 1.831
H 1.968 1.560 3.095
H 2.321 1.869 1.403
H 0.694 2.115 2.023

Product (Å), 45.7 kcal/mol from the start
C 1.905 0.289 -2.578
C 1.190 0.072 -1.275
C -0.095 -0.150 -1.162
C -1.388 -0.361 -1.060
C -1.972 -1.747 -1.089
C -2.365 0.772 -0.907
Si -0.212 -0.577 2.081
C 1.332 -0.050 2.590
C 1.716 1.356 2.957
H 1.216 0.229 -3.416
H 2.687 -0.458 -2.715
H 2.386 1.268 -2.592
H -2.689 -1.836 -1.907
H -1.201 -2.503 -1.215
H -2.512 -1.950 -0.162
H -1.858 1.733 -0.881
H -2.939 0.654 0.015
H -3.076 0.771 -1.735
H -1.370 0.328 2.045
H -0.492 -1.984 1.771
H 1.777 0.101 -0.360
H 2.126 -0.791 2.625
H 2.098 1.407 3.978
H 2.501 1.738 2.302
H 0.868 2.039 2.888

Bond lengths, start to saddle to product (Å; atoms in order): C4–Si7 1.90, 2.30, 3.36; C8–H21 1.09, 1.85, 2.99; C2–H21 3.27, 1.17, 1.09